Calculated reaction path (electronic energies, gas phase; ±0.6 kcal/mol)

CC(=O)CC(CC=O)CC(=O)O → C[C@@]1(O)C[C@@H](CC(=O)O)C=CO1

Reactant (Å):
C 0.037 -1.134 -0.290
C 0.399 0.344 -0.192
C 0.132 0.930 1.193
C -1.287 0.923 1.673
O -2.233 0.452 1.082
C 0.866 -2.045 0.589
C 0.470 -3.498 0.595
O 1.803 -1.637 1.241
C -0.320 1.116 -1.295
C 0.161 2.530 -1.455
O 1.096 3.036 -0.889
O -0.585 3.203 -2.355
H 0.181 -1.486 -1.316
H -1.019 -1.296 -0.068
H 1.474 0.437 -0.358
H 0.725 0.399 1.943
H 0.482 1.965 1.236
H -1.439 1.396 2.660
H 1.149 -4.062 1.226
H -0.552 -3.603 0.962
H 0.489 -3.896 -0.420
H -0.166 0.629 -2.262
H -1.397 1.132 -1.134
H -0.208 4.090 -2.411

Transition state (Å), 36.8 kcal/mol above it:
C 0.149 -1.070 -0.619
C 0.519 0.420 -0.440
C 0.428 0.836 1.023
C -0.594 0.299 1.814
O -1.105 -0.836 1.572
C 0.346 -1.808 0.675
C -0.225 -3.171 0.862
O 1.368 -1.478 1.362
C -0.372 1.273 -1.335
C 0.079 2.705 -1.430
O 1.093 3.162 -0.972
O -0.800 3.449 -2.133
H 0.801 -1.528 -1.368
H -0.881 -1.192 -0.947
H 1.551 0.568 -0.758
H 1.224 -0.252 1.418
H 0.813 1.812 1.281
H -0.856 0.784 2.759
H -0.169 -3.448 1.910
H -1.256 -3.203 0.522
H 0.368 -3.874 0.275
H -0.386 0.879 -2.356
H -1.405 1.256 -0.985
H -0.431 4.341 -2.170

Product (Å), at 0.5 kcal/mol:
C -0.144 -0.954 -0.411
C 0.338 0.490 -0.331
C -0.098 1.063 0.987
C -0.561 0.289 1.973
O -0.626 -1.070 1.949
C 0.117 -1.693 0.896
C -0.332 -3.130 0.861
O 1.482 -1.699 1.221
C -0.212 1.295 -1.502
C 0.375 2.677 -1.591
O 1.343 3.072 -0.997
O -0.313 3.451 -2.454
H 0.348 -1.488 -1.223
H -1.221 -0.970 -0.593
H 1.430 0.521 -0.407
H 1.778 -0.789 1.318
H -0.059 2.130 1.149
H -0.929 0.685 2.907
H -0.167 -3.577 1.838
H -1.390 -3.182 0.615
H 0.243 -3.674 0.116
H 0.011 0.796 -2.448
H -1.297 1.380 -1.442
H 0.141 4.302 -2.476

Bond lengths, start to saddle to product (Å; atoms in order): C3–H16 1.09, 1.40, 2.66; O5–C6 4.01, 1.96, 1.43; O8–H16 2.41, 1.24, 0.96


CN(C)C/N=C(/[O-])CC#N → CC#N.CN(C)/C=N\[C-]=O

Reactant (Å):
C 0.251 -0.269 -0.885
N 0.448 1.098 -1.237
C 1.197 1.861 -0.482
O 1.437 3.072 -0.669
N -0.875 -0.467 0.041
C -2.102 0.026 -0.548
C -0.995 -1.864 0.384
H 1.118 -0.760 -0.423
H 0.039 -0.834 -1.814
H -1.958 1.061 -0.843
H -2.912 -0.046 0.180
H -2.390 -0.553 -1.445
H -1.829 -2.004 1.073
H -1.175 -2.500 -0.503
H -0.082 -2.197 0.877
C 2.027 1.359 0.777
C 1.718 0.189 1.598
N 1.569 -0.705 2.321
H 2.028 2.219 1.440
H 3.052 1.237 0.421

Transition state (Å), 38.1 kcal/mol above it:
C 0.148 0.149 -0.886
N 0.250 1.580 -1.073
C 0.607 2.613 -0.606
O 0.900 3.721 -0.266
N -1.034 -0.151 -0.084
C -2.280 0.163 -0.755
C -0.999 -1.554 0.269
H 1.379 -0.053 0.024
H 0.034 -0.287 -1.897
H -2.286 1.217 -1.029
H -3.128 -0.032 -0.093
H -2.413 -0.434 -1.676
H -1.867 -1.801 0.885
H -1.024 -2.206 -0.623
H -0.096 -1.772 0.833
C 2.393 0.076 0.854
C 2.215 -0.747 2.016
N 2.001 -1.449 2.920
H 2.479 1.124 1.139
H 3.286 -0.231 0.310

Product (Å), at 33.8 kcal/mol:
C 0.324 -0.237 -1.166
N 0.777 1.127 -1.356
C 1.112 2.177 -0.925
O 1.479 3.270 -0.577
N -0.909 -0.186 -0.366
C -2.034 0.418 -1.059
C -1.254 -1.527 0.044
H 1.549 -0.278 0.580
H 0.075 -0.605 -2.181
H -1.757 1.419 -1.386
H -2.901 0.497 -0.395
H -2.329 -0.168 -1.948
H -2.155 -1.510 0.663
H -1.450 -2.191 -0.817
H -0.427 -1.953 0.611
C 1.849 0.223 1.524
C 2.320 -0.740 2.507
N 2.693 -1.511 3.286
H 0.973 0.744 1.905
H 2.631 0.952 1.317

Bond lengths, start to saddle to product (Å; atoms in order): C1–H8 1.10, 1.54, 2.13; C3–C16 1.59, 3.43, 3.22; H8–C16 2.60, 1.32, 1.11